FC1=CCC1 with 10 partners: lowest computed barriers found (electronic energies, gas phase; relative to separate molecules)

| partner | products | barrier (eV) | reaction energy (eV) |
|---|---|---|---|
| hydroxyborane | OB[C@@H]1CC[C@H]1F | 0.61 ± 0.02 | -1.59 ± 0.02 |
| hydrogen fluoride | FC1(F)CCC1 | 1.90 ± 0.02 | -1.13 ± 0.02 |
| hydrogen cyanide | N=CC1CC=C1F | 1.60 ± 0.02 | -0.37 ± 0.02 |
| pyridine | F[C@@]12CC[C@@H]1[C@@H]1C=C[C@H]2C=N1 | 1.30 ± 0.03 | -0.53 ± 0.03 |
| hydrogen sulfide | FC1(S)CCC1 | 1.98 ± 0.02 | -1.15 ± 0.02 |
| 1-methoxybutadiene | CO[C@@H]1C=CC[C@@H]2CC[C@@]21F | 1.06 ± 0.03 | -2.00 ± 0.03 |
| methanethiol | CSC1(F)CCC1 | 1.92 ± 0.02 | -1.30 ± 0.02 |
| phenol | O=C1C=CC=CC1C1(F)CCC1 | 1.47 ± 0.04 | -0.50 ± 0.04 |
| hydrogen chloride | FC1(Cl)CCC1 | 1.47 ± 0.02 | -1.07 ± 0.02 |
| boron trifluoride | FB(F)C1CCC1(F)F | 1.23 ± 0.03 | 0.23 ± 0.03 |